Isomers by computed energy, kcal/mol (electronic energies, gas phase; best shapes found; ±0.5 kcal/mol)

C=CC=C=CC=N < C/C=C/C#CC=N < CCC=C=C=C=N < C/C=C/C=C1C=N\1 < CCC=C=C1C=N1
0.0, 1.0, 15.4, 21.2, 38.5

NC1=CC(=O)[C@H]2C[C@@H]12 < N=C1CC(=O)[C@H]2C[C@@H]12 < N=C1C=C(O)[C@H]2C[C@@H]12 < C=C/C=C(/N)C=C=O < NC1=CC(O)=C2CC12 < N=C1C=C2OC2CC1
0.0, 4.3, 12.1, 18.9, 43.2, 46.4

C=C/C=C/C(=O)C(=C)C < C=C/C=C/C=C(/C)C=O < C/C=C\C=C\C(C)=C=O < C/C=C\C1C=C(C)C1=O
0.0, 0.2, 3.1, 7.6

C/C=C1/OC(S)COC1=O ≈ CCC(=O)C(=O)OCC=S < C/C=C(/O)C(=O)OCC=S
0.0, 0.0, 4.3